[3+2] cycloaddition, calculated barrier and reaction energy (gas phase, no zero-point energy; relative to the pair in contact; ±0.9 kcal/mol)

barrier, reaction energy in kcal/mol
N#CCC1=CC(=O)OC1=O.[N-]=[N+]=[N-]>>N#CC[C@]12[N-]N=N[C@H]1C(=O)OC2=O  11.2  -4.3
O=C1C=CC(=O)O1.[N-]=[N+]=[N-]>>O=C1OC(=O)[C@H]2N=N[N-][C@@H]12  11.8  -2.8
C=CCC1=CC(=O)OC1=O.[N-]=[N+]=[N-]>>C=CC[C@]12N=N[N-][C@H]1C(=O)OC2=O  13.2  -2.6
C=CCC1=CC(=O)OC1=O.[N-]=[N+]=[N-]>>C=CC[C@]12[N-]N=N[C@H]1C(=O)OC2=O  14.1  -1.4
C=CCC1=CC(=O)OC1=O.[N-]=[N+]=[N-]>>O=C1C=C(CC2CN=N[N-]2)C(=O)O1  32.8  0.8